Lowest calculated barriers found (gas phase, electronic energies; products apart; closed-shell steps only; ±3 kJ/mol)

reaction, barrier, reaction energy (kJ/mol)
C=COC=C=NOCC -> C=COCC#N.CC=O | 68 | -226
C=COC=C=NOCC -> C#CN(CC=O)OCC | 189 | 0
C=COC=C=NOCC -> C#CNOCC.C=C=O | 278 | +74
CC1=NOCC(C(C)N)=C1C -> CC1=CCON=C1C.CC=N | 425 | +85
C/C=N\[C@H]1CNB(C)O[C@H]1C -> C=COB(C)NC/C=N/CC | 252 | +86
C/C=N\[C@H]1CNB(C)O[C@H]1C -> CB1NC=CC(C)O1.CC=N | 279 | +60
C/C=N\[C@H]1CNB(C)O[C@H]1C -> C=CC(CNB(C)O)/N=C\C | 301 | +48
C/C=N\[C@H]1CNB(C)O[C@H]1C -> C=C/N=C/C(C)OB(C)NC | 317 | +87
C/C=N\[C@H]1CNB(C)O[C@H]1C -> C=C/N=C/CNB(C)OCC | 337 | +82
C/C=N\[C@H]1CNB(C)O[C@H]1C -> C=NB(C)OC(C)/C=N/CC | 370 | +126
[NH+]#CN(CS)[B-](F)(F)F -> C=[N+](C#N)[B-](F)(F)F.S | 134 | +90
[NH+]#CN(CS)[B-](F)(F)F -> N=C(F)N(CS)B(F)F | 141 | +40
[NH+]#CN(CS)[B-](F)(F)F -> C=[N+](C(=N)S)[B-](F)(F)F | 169 | -16
[NH+]#CN(CS)[B-](F)(F)F -> FCS.N=C=NB(F)F | 220 | +125
[NH+]#CN(CS)[B-](F)(F)F -> N=C1SC[NH+]1[B-](F)(F)F | 255 | -22
C/C=N\C(=C/CC)OC(C)N -> C/C=N\C(=O)CCC.CC=N | 125 | -4
C/C=N\C(=C/CC)OC(C)N -> C/C=N\C(O)=C/CC.CC=N | 191 | +64
O[C@]1(Cl)OCN2C[C@H]21 -> Cl.O=C1OCN2CC12 | 81 | -20
O[C@]1(Cl)OCN2C[C@H]21 -> C=NCC(Cl)C(=O)O | 153 | -104
O[C@]1(Cl)OCN2C[C@H]21 -> O=C(Cl)C1CN1CO | 180 | -5
O[C@]1(Cl)OCN2C[C@H]21 -> C=NC(CCl)C(=O)O | 229 | -103
O[C@]1(Cl)OCN2C[C@H]21 -> O=C(Cl)OCN1CC1 | 350 | -13
CCCSC(=N)S -> CCCSC(N)=S | 115 | -51
CCCSC(=N)S -> CCCS.N=C=S | 171 | +32
CCCSC(=N)S -> C=CC.NC(=S)S | 216 | +60
CCCSC(=N)S -> CCCS.N#CS | 274 | +68
N[C@H](F)[Si@@H]1C[C@H](Br)C[C@H]1O -> F.N=C[Si@@H]1C[C@H](Br)C[C@H]1O | 182 | +62
N[C@H](F)[Si@@H]1C[C@H](Br)C[C@H]1O -> N[C@H](F)[C@H]1C[C@@H](Br)C[Si@@H]1O | 217 | -200
N[C@H](F)[Si@@H]1C[C@H](Br)C[C@H]1O -> F.N/C=[Si]1\C[C@H](Br)C[C@H]1O | 221 | +136
N[C@H](F)[Si@@H]1C[C@H](Br)C[C@H]1O -> N[C@H](F)[Si@H]1C=C[C@@H](Br)C1.O | 264 | +23
N[C@H](F)[Si@@H]1C[C@H](Br)C[C@H]1O -> C[C@@H](Br)C[Si@H](C=O)[C@H](N)F | 377 | +38